Calculated reactions, lowest barriers found (gas phase, no zero-point energy; relative to the pair in contact; closed-shell steps only; ±3 kJ/mol)

reactant: CC(=[OH+])C[Si](C)(C)C.O
product: C[Si](C)(C)CC(O)C[OH2+]
barrier: 288 kJ/mol
reaction energy: 157 kJ/mol